Easiest reactions found, calculated (gas phase, no zero-point energy; reactants and products apart; closed-shell steps only; from a machine-learned potential)

reaction, reaction energy, barrier (kcal/mol)
CSCC(=C=C=C(C)Cl)CP>>CSCC1(C=C=C(C)Cl)CP1  -9 ± 1  34 ± 2
CSCC(=C=C=C(C)Cl)CP>>C=C(C=C=C(C)Cl)CP.C=S  +19 ± 1  44 ± 1
CSCC(=C=C=C(C)Cl)CP>>CSC[C@]1(C#C[C@@H](C)Cl)CP1  -7 ± 1  46 ± 1
CSCC(=C=C=C(C)Cl)CP>>C=C=C=C=C(CP)CSC.Cl  +28 ± 1  62 ± 1
ON1CO/C(=C\Cl)C1>>Cl/C=C1/C=NCO1.O  -31 ± 1  58 ± 1
ON1CO/C(=C\Cl)C1>>C/C(=C/Cl)OCN=O  +21 ± 1  107 ± 1
ON1CO/C(=C\Cl)C1>>CO/C(=C\Cl)CN=O  +24 ± 1  110 ± 1
CSCC(=O)O.C[C@H]1NO[C@H]1Cl>>CSCC(O)(O)N1O[C@@H](Cl)[C@H]1C  -3 ± 1  36 ± 1
O[C@H]1N[C@H]1OP>>N=CC=O.OP  -4 ± 1  42 ± 1
O[C@H]1N[C@H]1OP>>NC(C=O)OP  -18 ± 1  54 ± 2
O[C@H]1N[C@H]1OP>>O.POC1C=N1  +22 ± 1  63 ± 1
O[C@H]1N[C@H]1OP>>OC1C=N1.OP  +25 ± 1  66 ± 1
O[C@H]1N[C@H]1OP>>O=CC(O)NP  -18 ± 1  73 ± 1
CCCC1=NN1.CCc1cn(C)oso1>>CCCC1([C@H]2[C@H](CC)OSON2C)N=N1  -38 ± 1  27 ± 1
CCOC(C)CC(=N)F>>CCOC(C)C=C=N.F  +29 ± 1  61 ± 1
CCOC(C)CC(=N)F>>C=C(N)F.C=COCC  +33 ± 1  66 ± 1
CCOC(C)CC(=N)F>>C=CCC(=N)F.CCO  +20 ± 1  73 ± 1
CCOC(C)CC(=N)F>>C=C(F)NC(C)OCC  +12 ± 1  85 ± 1
CCOC(C)CC(=N)F>>CCOC(C)C/C=N\F  +47 ± 1  108 ± 1
CCOC(C)CC(=N)F>>CCOC(C)C.N#CF  +37 ± 1  108 ± 1
CCOC(C)CC(=N)F>>CC(C)OCCC(=N)F  +1 ± 1  126 ± 1
CCCC(=S)CC(=O)SC>>CCC/C(S)=C\C(=O)SC  -1 ± 1  52 ± 1
CCCC(=S)CC(=O)SC>>CCC/C(S)=C/C(=O)SC  -4 ± 1  53 ± 1
CCCC(=S)CC(=O)SC>>C=C.C=C(S)CC(=O)SC  +30 ± 1  53 ± 1
CCCC(=S)CC(=O)SC>>CCCC(=S)/C=C(\O)SC  +1 ± 1  58 ± 1
CCCC(=S)CC(=O)SC>>CCCC(=S)CC(=S)OC  +14 ± 1  65 ± 1
CCCC(=S)CC(=O)SC>>CS[C@]1(O)CC(=S)C[C@@H]1C  +1 ± 1  83 ± 1
CCCC(=S)CC(=O)SC>>C=S.CCCC(=S)CC=O  +40 ± 1  122 ± 1
OC1C=CCC1.O[C@H]1C=N[C@@H]1Cl>>OC1=CN([C@@H]2CC[C@H](O)C2)[C@@H]1Cl  -15 ± 1  38 ± 1
OC1C=CCC1.O[C@H]1C=N[C@@H]1Cl>>OC[C@@H](Cl)/N=C\O[C@@H]1C=CCC1  -33 ± 1  72 ± 1
CC1(F)OCP1>>CC1=PCO1.F  +9 ± 1  43 ± 1
CC1(F)OCP1>>C=P.CC(=O)F  -3 ± 1  52 ± 1
CC1(F)OCP1>>C=C1OCP1.F  +19 ± 1  52 ± 1
CC1(F)OCP1>>C=O.CC(F)=P  +21 ± 1  59 ± 1
CC1(F)OCP1>>C/C(F)=P/CO  +3 ± 1  64 ± 1
CC1(C)OC1OC#CP>>CC(C)(C=O)C(P)=C=O  -52 ± 1  33 ± 1
CC1(C)OC1OC#CP>>CC(C)(C=O)OC#CP  -17 ± 1  43 ± 1
CC1(C)OC1OC#CP>>C=C(C)C(O)OC#CP  -11 ± 1  54 ± 1
CC1(C)OC1OC#CP>>CC(C)C(=O)OC#CP  -33 ± 1  56 ± 1
BN(NC)C1=C2NC2S1>>BN(NC)c1[c-][nH+]cs1  -55 ± 1  9 ± 1
BN(NC)C1=C2NC2S1>>BN(C#CNC=S)NC  -47 ± 1  13 ± 1
BN(NC)C1=C2NC2S1>>BN(NC)C(=S)C1=CN1  -17 ± 1  21 ± 1
CC(C)(F)N1NN1.CP1=CC=1[SiH3]>>CP(/C=C/[SiH3])N1NN1C(C)(C)F  -36 ± 1  65 ± 1